[1,5] hydrogen shift, calculated reaction energy and barrier (gas phase, electronic energies; closed-shell steps only; from a machine-learned potential)

reaction energy, barrier in kJ/mol
- N/C(S)=C(\F)C(=O)CBr → NC(=S)/C(F)=C(\O)CBr: -41 ± 3, 3 ± 3
- FC1=C(Cl)C#CCCC1 → FC1CCC=C=C=C1Cl: 39 ± 3, 212 ± 3
- N#CC1CC=CC(=O)C1 → N#CC1C=CC=C(O)C1: 45 ± 3, 362 ± 3
- C=C(C)/C(CCC)=C(/[SiH3])CC → C/C=C(\[SiH3])C(CCC)=C(C)C: -7 ± 3, 168 ± 3
- CN(CS)C(=O)N1CC1 → CN(C[S-])C(O)=[N+]1CC1: 153 ± 3, 218 ± 3
- O=C=C1CC=CC1=O → O=C=C1C=CC=C1O: 45 ± 1, 471 ± 1
- CON/C(=N\C=O)C1=NC1 → CO/N=C(\N=C/O)C1=NC1: -18 ± 3, 163 ± 3
- CC1=CC(Cl)=NCB1 → C=C1BCNC(Cl)=C1: 23 ± 2, 346 ± 2
- ClC1=CC=C=C1 → ClC1C#CC=C1: 70 ± 9, 230 ± 9
- C/C=C(N)\C(O)=C/O → C=C/C(N)=C(/O)CO: -6 ± 2, 171 ± 2
- CC/C(N)=C/C#CCS → C/C=C(/N)C=C=CCS: 20 ± 3, 331 ± 3
- CC/C(N)=N/C=C/OC → CCC(=N)/N=C\COC: 28 ± 3, 152 ± 3
- O=C/C(CO)=N/C=C=S → O=CC(=C\O)/N=C\C=S: -53 ± 3, 87 ± 3
- C=C(N)C#CC(O)F → CC(N)=C=C=C(O)F: 42 ± 2, 271 ± 2
- C=C=C1NC(C)COC1=O → C#CC1=C(O)OCC(C)N1: 77 ± 3, 217 ± 3